Computed reactions, easiest found (gas phase, electronic energies; reactants and products apart; closed-shell steps only; machine-learned potential)

product, reaction energy, barrier (kJ/mol)

Reactions of C=CC(C#CSC)/C=C\S
C#CSC.C=C/C=C/C=S	+64 ± 3	148 ± 3
CSC#C[C@@H]1C=CS[C@@H]1C	-93 ± 3	181 ± 9
CSC#CC1C=CSCC1	-97 ± 3	226 ± 9
C=CC(/C=C\S)=C/[C]SC	+71 ± 3	249 ± 3  ([1,2] hydrogen shift)
CSC1=CC(/C=C\S)=CC1	-175 ± 3	259 ± 3

Reactions of C[C@@](F)(Cl)[C@@H](O)C1CC1
C=C(F)C(O)C1CC1.Cl	+102 ± 3	212 ± 3  (loss of hydrogen chloride)
C=C(Cl)C(O)C1CC1.F	+82 ± 3	250 ± 3  (loss of hydrogen fluoride)
C/C(Cl)=C(/O)C1CC1.F	+51 ± 3	295 ± 3  (loss of hydrogen fluoride)
CC(F)Cl.O=CC1CC1	+66 ± 3	407 ± 3
C[C@]1(Cl)[C@H](CCF)[C@@H]1O	+33 ± 3	446 ± 3

Reactions of C[C@@]1(Br)P[C@H]1C#CN
C[C@]1(Br)[C@@H]2[C@@H]([C]N)P21	+72 ± 2	185 ± 2
Br.CC1=PC1C#CN	+106 ± 3	224 ± 3  (loss of hydrogen bromide)
C[C@]1(Br)[C@@H]2/C(=C\N)P21	-44 ± 2	234 ± 9

Reactions of BrC1(Br)CO1.C[C@@]1(F)C[C@H]1Cl
C[C@@]1(F)C[C@H]1[Cl+][CH-]C(O)(Br)Br	+179 ± 3	290 ± 3

Reactions of [SiH3]C1C=CC=CO1
O=C/C=C\C=C\[SiH3]	-14 ± 2	86 ± 2  (ring opening)
[SiH3]C1=CC=CCO1	-18 ± 2	182 ± 2  ([1,5] hydrogen shift)
C1=C[C@@H]2[SiH2][C@@H]2OC1	+63 ± 2	214 ± 2
[SiH3]C1=C[C@@H]2C[C@@H]2O1	+28 ± 2	214 ± 2

Reactions of C=NNC1=C(N)OCC(C)N1
C#N.C[C@@H]1CO[C@@H](N)C(=N)N1	-99 ± 3	124 ± 3  (loss of hydrogen cyanide)
CC1COC(N)=C2NNCN21	-7 ± 3	219 ± 9

Reactions of CCCC(N)(CO)CS
C=S.CCCC(N)CO	+118 ± 3	316 ± 3
CC/C=C(/CO)CS.N	+70 ± 3	341 ± 3  (loss of ammonia)
C=CC.[NH3+][C-](CO)CS	+342 ± 3	344 ± 3  (loss of propene)
C=O.CCCC(N)CS	+90 ± 3	387 ± 3  (loss of formaldehyde)
CCC.N=C(CO)CS	+63 ± 3	413 ± 3
CCCC(=N)CO.CS	+65 ± 3	442 ± 3  (loss of methanethiol)
CCCC(=N)CS.CO	+84 ± 3	463 ± 3  (loss of methanol)

Reactions of CC(=O)C1=CO[C@@](N)(O)[C@H]1N
CC(=O)[C@@H](C=O)[C@H](N)C(=N)O	+24 ± 3	158 ± 3
CC(=O)/C(=C/O)C(N)C(=N)O	+28 ± 3	177 ± 3
CC(=O)C1=COC(=N)C1N.O	+67 ± 3	239 ± 3  (loss of water)

Reactions of C=C(CC(=N)N)[SiH2]C
C=C(C)[SiH2]C.N#CN	+80 ± 2	217 ± 3
C=C(C)[SiH2]C.N=C=N	+94 ± 2	262 ± 2
C=C(CC#N)[SiH2]C.N	+42 ± 2	279 ± 2  (loss of ammonia)
C[SiH2]C1CNC(=N)C1	-42 ± 2	282 ± 2
C[Si@@H]1C[C@@H]1CC(=N)N	+40 ± 2	303 ± 9
C=C(/C=C(\[NH-])[NH3+])[SiH2]C	+191 ± 2	307 ± 2  ([1,3] hydrogen shift)
C[SiH2]C1CN=C(N)C1	-52 ± 2	362 ± 3

Reactions of CC[C@@H](NO)[C@]1(O)CP1
CCC(NO)C(=O)CP	-43 ± 3	162 ± 3
CCC(NO)C1=PC1.O	+89 ± 3	228 ± 3  (loss of water)
CCC(NO)C(=O)PC	-49 ± 3	252 ± 9
CCC(=N)C1(O)CP1.O	-128 ± 3	258 ± 3  (loss of water)
CC[C@@H](NO)[C@@H](O)C=P	+13 ± 3	263 ± 3
C=C(PO)C(CC)NO	-56 ± 3	303 ± 9
CC/C(NO)=C1\CP1.O	+73 ± 3	330 ± 3  (loss of water)

Reactions of C/C=N\P(C)Br.CC(=O)CN=S
C/C=N\P(C)Br.CC(=O)/C=N/S	-82 ± 9	48 ± 9  ([1,3] hydrogen shift)
C/C=N\P(Br)CC(C)(O)CN=S	-44 ± 9	309 ± 9  (addition)

Reactions of CC#CC(=O)C1(C)CS1
C=C(C)SC(C)=C=C=O	+12 ± 3	200 ± 3
CC#CC(=O)/C(C)=C\S	+3 ± 3	225 ± 9
CC1=C2C(=O)C2(C)CS1	+62 ± 3	225 ± 9
CC#CC(=O)C(C)C=S	+25 ± 3	238 ± 3
C=C=C=C(O)C1(C)CS1	+75 ± 3	254 ± 3  ([1,5] hydrogen shift)
C=C1CS1.CC=C=C=O	+175 ± 3	284 ± 3
CC1=CS1.CC=C=C=O	+257 ± 3	314 ± 3